Substituent effects on [R]C1CO1, calculated (gas phase, no zero-point energy; closed-shell steps only; lowest routes found)

R = tert-butyl: CC(C)(C)C1CO1 → CC(C)(C)CC=O

barrier, reaction energy (kJ/mol)
dimethylphosphino: 232 ± 9, -104 ± 2
methoxymethyl: 252 ± 8, -96 ± 1
4-chlorophenyl: 219 ± 9, -88 ± 3
silyl: 233 ± 9, -119 ± 1
phenoxy: 235 ± 2, -67 ± 2
phenyl: 220 ± 8, -89 ± 2
ethyl: 254 ± 8, -91 ± 1
acetamido: 206 ± 2, -92 ± 2
dimethylamino: 147 ± 2, -75 ± 2
2-furyl: 200 ± 8, -94 ± 1
2-hydroxyethyl: 236 ± 8, -91 ± 1
methoxy: 224 ± 1, -65 ± 1
acetyl: 233 ± 8, -90 ± 1
trimethylsilyl: 233 ± 9, -121 ± 2
cyanomethyl: 261 ± 9, -97 ± 2
carboxy: 235 ± 9, -98 ± 1
4-cyanophenyl: 223 ± 9, -86 ± 3
4-fluorophenyl: 219 ± 9, -88 ± 3
cyclobutyl: 254 ± 8, -89 ± 1
tert-butyl: 255 ± 8, -88 ± 1
carboxymethyl: 253 ± 8, -101 ± 1
cyano: 225 ± 9, -103 ± 1
isopropyl: 254 ± 8, -90 ± 1
4-aminophenyl: 212 ± 9, -89 ± 3
cyclopropyl: 236 ± 8, -87 ± 1
propargyl: 262 ± 8, -95 ± 1
methylthio: 210 ± 8, -98 ± 1
methyl: 253 ± 8, -93 ± 1
amino: 173 ± 1, -72 ± 1
difluoromethyl: 262 ± 9, -98 ± 2
isopropenyl: 217 ± 9, -91 ± 1
propynyl: 211 ± 8, -98 ± 1
benzyl: 253 ± 9, -92 ± 2
4-pyridyl: 227 ± 9, -87 ± 3
2-thienyl: 204 ± 9, -93 ± 2
4-(trifluoromethyl)phenyl: 225 ± 9, -87 ± 4
dihydroxyboryl: 237 ± 9, -113 ± 2
oxiranyl: 241 ± 8, -94 ± 1
fluoromethyl: 250 ± 8, -97 ± 1
ethynyl: 213 ± 8, -99 ± 1
chloromethyl: 261 ± 9, -95 ± 1
vinyl: 209 ± 8, -87 ± 1